Calculated barriers (gas phase, no zero-point energy; relative to separate molecules; closed-shell steps only)

reaction, barrier (kJ/mol)
C/C=C/C(=N)S.C=C1NCC1=S>>C/C=C/C(=S)NC1(C)NCC1=S  62 ± 4
C/C=C/C(=N)S.C=C1NCC1=S>>CC(/C=C(/[NH-])S)CC1=[NH+]CC1=S  85 ± 9
C/C=C/C(=N)S.C=C1NCC1=S>>C/C=C/C(N)(S)CC1=NCC1=S  91 ± 4
C/C=C/C(=N)S.C=C1NCC1=S>>C=C[C@@H](C(=N)S)[C@@]1(C)NCC1=S  129 ± 4
C/C=C/C(=N)S.C=C1NCC1=S>>C=C[C@@H](C(=N)S)[C@]1(S)CNC1=C  134 ± 4
CC1=NCO/C1=C\N>>C=N/C(C)=C(\O)C=N  230 ± 2
CC1=NCO/C1=C\N>>Cc1ncoc1CN  312 ± 2
CC1=NCO/C1=C\N>>CC1=NCOC1C=N  339 ± 2
CC1=NCO/C1=C\N>>CC1=C(C=N)OCN1  356 ± 2
C=NC([SiH3])(S)C(C)C>>C/N=C(/[SiH3])S.C=CC  236 ± 3
C=NC([SiH3])(S)C(C)C>>C=NC(=[SiH2])C(C)C.S  241 ± 3
C=NC([SiH3])(S)C(C)C>>C=N.CC(C)=C([SiH3])S  280 ± 2
C=NC([SiH3])(S)C(C)C>>C=NC([SiH3])=S.CCC  300 ± 2
C=NC([SiH3])(S)C(C)C>>C=NC=C(C)C.[SiH3]S  308 ± 2
C=NC([SiH3])(S)C(C)C>>C=N.CC(C)C([SiH3])=S  312 ± 2
FC#C[C@@H]1N[C@@H]1F>>FC#C[CH-]/[NH+]=C/F  169 ± 2
FC#C[C@@H]1N[C@@H]1F>>FC1=C=CC(F)N1  223 ± 2
FC#C[C@@H]1N[C@@H]1F>>F.FC#CC1C=N1  256 ± 2
FC#C[C@@H]1N[C@@H]1F>>F/C=C1\[C@H]2[C@@H](F)N12  340 ± 2
CC(C)(O)COC(C)(F)CS>>C=C(C)COC(C)(F)CS.O  297 ± 3
CC(C)(O)COC(C)(F)CS>>C/C(F)=C/S.CC(C)(O)CO  315 ± 3
CC(C)(O)COC(C)(F)CS>>C=C(F)CS.CC(C)(O)CO  332 ± 3
CC(C)(O)COC(C)(F)CS>>C.CC(=O)COC(C)(F)CS  387 ± 3
CC(C)(O)COC(C)(F)CS>>CC(C)=O.COC(C)(F)CS  425 ± 3
C/N=C(\O)CO.CONSC=O>>C/N=C(\O)COC(O)SNOC  184 ± 4
C/N=C(\O)CO.CONSC=O>>C=NC(O)(CO)OCSNOC  217 ± 4
CC1=C(C=O)OO1.NPC(N)(N)N>>CC1=C(C(O)NPC(N)(N)N)OO1  145 ± 4
CC1=C(C=O)OO1.NPC(N)(N)N>>CC1=COO1.NPC(N)(N)NC=O  238 ± 4
NC/C=C(/S)OC(=O)Br>>NCC=C=S.O=C(O)Br  124 ± 3
NC/C=C(/S)OC(=O)Br>>N/C=C/C(=O)S.O=CBr  172 ± 3
NC/C=C(/S)OC(=O)Br>>Br.NC/C=C1\OC(=O)S1  176 ± 3
NC/C=C(/S)OC(=O)Br>>[NH3+]C/C=C(/[S-])OC(=O)Br  189 ± 3
CNC(CCl)/C(O)=C/OC>>C=N.COC/C(O)=C/CCl  239 ± 3
CNC(CCl)/C(O)=C/OC>>COC[C@@]1(O)[C@H](CCl)N1C  316 ± 3
C=COC(C)CNC>>C/C=C/NC.CC=O  200 ± 2
C=COC(C)CNC>>C/C=C\NC.CC=O  203 ± 2
C=COC(C)CNC>>C[C@@H]1CN(C)[C@H](C)O1  227 ± 2
C=COC(C)CNC>>CC1CN(C)C[CH-][OH+]1  333 ± 2
C=COC(C)CNC>>C#C.CNCC(C)O  339 ± 2
C=COC(C)CNC>>C=C.CN[C@@H]1O[C@H]1C  341 ± 2
C=COC(=C)C.Cc1cooc1=N>>C=C(C)OCCC1OOC(=N)C1=C  149 ± 9
C=COC(=C)C.Cc1cooc1=N>>C=CO[C@@]1(C)C[C@H]2OOC(=C2C)N1  230 ± 4
C=COC(=C)C.Cc1cooc1=N>>C=COC(C)C/N=c1\oocc1C  293 ± 4
C=COC(=C)C.Cc1cooc1=N>>C=COC(C)C/N=c1/oocc1C  381 ± 4
CO[C@@H]1[C@H](F)COP1C>>C=P[C@H](OC)[C@H](F)CO  262 ± 3
CO[C@@H]1[C@H](F)COP1C>>COC1C=COP1C.F  267 ± 3
CO[C@@H]1[C@H](F)COP1C>>COP1(C)=CC(F)CO1  295 ± 9
CO[C@@H]1[C@H](F)COP1C>>CO/C=C/COP(C)F  313 ± 3
CO[C@@H]1[C@H](F)COP1C>>CO[C@@H](PC)[C@H](F)C=O  358 ± 9